Calculated reactions (electronic energies, gas phase; relative to separate molecules; machine-learned potential)

CC#C/C=C/N.ClC12CP1CO2

| product | barrier (kcal/mol) | kind |
|---|---|---|
| CC=C=C[C@H](N)[C@H]1P2CO[C@]12Cl | 55.0 ± 0.9 | addition |
| CC=C=C[C@H](N)[C@@H]1P2CO[C@@]12Cl | 56.0 ± 0.9 | addition |

CCC(=S)OC1CN1N

| product | barrier (kcal/mol) | kind |
|---|---|---|
| CCC(=S)N(N)CC=O | 36.3 ± 0.7 |  |
| CCC(=S)OC(C)N=N | 51.4 ± 0.7 |  |
| CCC(=S)O[C-]1CN1[NH3+] | 61.9 ± 0.7 | [1,3] hydrogen shift |
| C/C=C(\S)OC1CN1N | 65.8 ± 0.6 | [1,3] hydrogen shift |
| CCC(=O)S.NN1C=C1 | 68.4 ± 0.6 |  |
| CCC(=S)OC1[CH-]N1[NH3+] | 72.7 ± 0.6 | [1,3] hydrogen shift |

C#[N+][O-].N=C[SiH3]

| product | barrier (kcal/mol) | kind |
|---|---|---|
| [SiH3]C1NC=NO1 | 7.0 ± 0.4 | [3+2] cycloaddition |